Computed activation energies (gas phase, no zero-point energy; relative to separate molecules; machine-learned potential, ±0.03 eV)

Start: COC(=O)C(C)=N.N

| product | barrier (eV) | kind |
|---|---|---|
| COC(N)(O)C(C)=N | 1.87 | addition |
| CC(=N)C(N)=O.CO | 1.91 |  |
| COC(=O)C(C)(N)N | 1.99 | addition |
| COC(=O)C(C)NN | 3.07 | addition |


Start: N=CCN.Nc1ccccc1

| product | barrier (eV) | kind |
|---|---|---|
| N=C1C=CC=C[C@H]1[C@@H](N)CN | 1.19 | addition |
| NCC(N)Nc1ccccc1 | 1.88 | addition |
| N=C(CN)C1C=CCC=C1N | 2.72 | addition |
| N=CCNC1(N)C=CC=CC1 | 3.12 | addition |